Isomers by computed energy, kcal/mol (electronic energies, gas phase; best shapes found; machine-learned potential)

isomer,energy
C=C(C)/N=C(\C)CC,0.0
C=C(C)/N=C(/C)CC,0.6 ± 0.6
CC(C)=NC1(C)CC1,10.6 ± 0.6
C=C(C)NC1(C)CC1,12.2 ± 0.6

isomer,energy
CC(=O)C(N)C#N,0.0
N#C/C(N)=C/CO,10.0 ± 0.5
N#COC/C=C/N,23.2 ± 0.5
N#C[C@@H](N)[C@@H]1CO1,26.7 ± 0.5

isomer,energy
O=C1NCN=C(O)C1=S,0.0
O=C=C1SNCNC1=O,10.9 ± 0.6
O=C=C1SNCN=C1O,19.1 ± 0.6
O=C=CSNCN=C=O,20.8 ± 0.6
N=C/N=C(/O)C(=S)C=O,27.4 ± 0.6
O=C=C/C(O)=N\CN=S,50.4 ± 2.1

isomer,energy
COC1=C(C)C(C#N)C1,0.0
C#C/N=C(/C)C(=C)OC,32.8 ± 0.6
COC1=C(C)N=C=CC1,41.0 ± 0.6
COC1=CC=C2NC21C,48.8 ± 0.6
COC1=CC[C]N=C1C,52.4 ± 2.1

isomer,energy
CC1(C)O[C@@H](N)[C@H](F)O1,0.0
CC(C)(O)OC(F)C=N,13.6 ± 0.7
CC1(C)ONCC(F)O1,40.2 ± 0.6
C=C(C)ONCC(O)F,54.3 ± 0.7
CC1(C)OC(F)C[NH+]1[O-],56.1 ± 0.6

isomer,energy
OC1(F)CCSCN1,0.0
C=NC(O)(F)CCS,20.8 ± 0.6
OC/N=C(/F)CCS,25.1 ± 0.6

isomer,energy
C[C@@H](N)C(=O)[C@@H](P)C=O,0.0
CC(N)C(=O)/C(P)=C/O,3.0 ± 0.6
CC(N)/C(O)=C(/P)C=O,4.6 ± 0.6
C[C@@H](N)C(=O)[C@H]1P[C@@H]1O,5.8 ± 0.6
C[C@@H](N)[C@]1(O)P[C@H]1C=O,6.1 ± 0.6
C/C(N)=C(\O)C(P)C=O,8.9 ± 0.6

isomer,energy
C/N=C/C1=NC(=N)CS1,0.0
C/N=C\C1=NC(=N)CS1,6.6 ± 0.6
CN1C=C=NC(=N)CS1,53.6 ± 0.6
CN1C#CN=C(N)CS1,71.1 ± 0.6

isomer,energy
CCCN1CC[C@@H](O)[C@H]1C,0.0
C=CC(O)CCNCCC,15.3 ± 0.7
CCCNCC[C@@H]1C[C@H]1O,23.2 ± 0.7

isomer,energy
CC1=NC(C)N1,0.0
C=C1NC(C)N1,9.5 ± 0.4
C=C([NH-])/[NH+]=C/C,36.6 ± 0.4
C=C([NH-])/[NH+]=C\C,38.6 ± 0.4
CC1=[NH+][C-](C)N1,39.1 ± 0.4
C=C1[N-]C(C)[NH2+]1,45.6 ± 0.4